Computed reactant, transition state and product (gas phase, no zero-point energy; ±3 kJ/mol)

CCC(F)(S)/C=C(/N)S[SiH2]C → CCC(=S)/C=C(/N)S[SiH2]C.F (loss of hydrogen fluoride)

Start (Å)
C -0.9 2.0 2.3
C -0.4 2.0 0.9
C -0.9 1.0 -0.0
F -0.2 1.1 -1.2
S -2.7 1.3 -0.4
C -0.9 -0.4 0.5
C 0.2 -1.2 0.6
N 0.2 -2.5 0.9
S 1.9 -0.6 0.4
Si 2.1 -0.8 -1.7
C 0.8 -1.9 -2.4
H -2.0 2.2 2.3
H -0.7 1.0 2.8
H -0.4 2.7 3.0
H 0.7 1.8 1.0
H -0.5 3.0 0.5
H -2.6 2.6 -0.6
H -1.8 -0.9 0.7
H 1.0 -2.9 1.4
H -0.7 -2.8 1.3
H 3.5 -1.4 -1.9
H 2.2 0.5 -2.4
H 0.7 -2.8 -1.9
H -0.2 -1.4 -2.4
H 1.0 -2.1 -3.5

Saddle point (Å), 154 kJ/mol above the start
C -0.5 2.1 2.4
C -0.2 2.0 0.9
C -1.2 1.0 0.3
F -0.8 1.4 -1.6
S -2.8 1.7 -0.0
C -1.2 -0.4 0.4
C -0.1 -1.2 0.7
N -0.3 -2.5 0.9
S 1.6 -0.8 0.7
Si 1.9 -0.6 -1.5
C 1.1 -2.0 -2.3
H -1.5 2.3 2.6
H -0.2 1.1 2.9
H 0.2 2.8 2.8
H 0.8 1.7 0.7
H -0.4 2.9 0.4
H -2.0 1.8 -1.2
H -2.1 -0.9 0.3
H 0.5 -3.1 1.0
H -1.2 -2.9 0.9
H 3.4 -0.7 -1.5
H 1.5 0.7 -2.0
H 1.5 -3.0 -2.0
H 0.0 -2.0 -2.2
H 1.3 -2.0 -3.4

Product (Å), -21 kJ/mol from the start
C 0.1 2.2 1.8
C 0.0 1.9 0.3
C -1.1 1.0 0.0
F -1.6 4.5 -1.2
S -2.5 1.6 -0.7
C -1.2 -0.4 0.4
C -0.3 -1.3 0.9
N -0.6 -2.5 1.4
S 1.5 -1.1 0.9
Si 1.7 -1.2 -1.2
C 1.0 -2.8 -1.9
H -0.8 2.7 2.1
H 0.2 1.3 2.4
H 0.9 2.9 2.0
H 1.0 1.4 0.0
H -0.0 2.8 -0.2
H -1.9 3.7 -1.0
H -2.2 -0.8 0.4
H 0.0 -3.2 1.5
H -1.6 -2.7 1.4
H 3.2 -1.2 -1.4
H 1.1 -0.0 -1.9
H 1.5 -3.6 -1.5
H -0.1 -2.8 -1.6
H 1.1 -2.8 -3.0

Changing bonds at start, saddle and product (Å; atoms numbered as listed): C3–F4 1.41, 1.98, 3.79; S5–H17 1.34, 1.48, 2.16; F4–H17 2.81, 1.36, 0.94